Lowest calculated barriers found (gas phase, electronic energies; products apart)

CCC(F)(N=C=O)SC
→ CC/C(F)=N/C(=O)SC: ΔE = 0.1 ± 0.6 kcal/mol, barrier 35.6 ± 0.6 kcal/mol
→ C/C=C(/F)SC.N#CO: ΔE = 47.1 ± 0.6 kcal/mol, barrier 54.0 ± 0.7 kcal/mol
→ C=S.CC/C(F)=N/C=O: ΔE = 37.8 ± 0.6 kcal/mol, barrier 56.4 ± 0.7 kcal/mol
→ C=S.CC/C(F)=N\C=O: ΔE = 37.4 ± 0.6 kcal/mol, barrier 59.6 ± 0.7 kcal/mol
→ CSC1(F)CCC(O)=N1: ΔE = -2.5 ± 0.6 kcal/mol, barrier 80.0 ± 0.6 kcal/mol
→ CCC(=S)N=C=O.CF: ΔE = 20.1 ± 0.6 kcal/mol, barrier 83.5 ± 0.7 kcal/mol
→ CCC(=O)/N=C(\F)SC: ΔE = 5.4 ± 0.6 kcal/mol, barrier 84.1 ± 0.6 kcal/mol

C=CCCC(O)C=C
→ OC1CC=CCCC1: ΔE = -20.5 ± 0.3 kcal/mol, barrier 48.7 ± 0.3 kcal/mol
→ C[C@@H]1CC=CC[C@H]1O: ΔE = -25.4 ± 0.3 kcal/mol, barrier 50.1 ± 0.3 kcal/mol
→ C=C[C@@H]1CC[C@@H](C)O1: ΔE = -13.6 ± 0.3 kcal/mol, barrier 53.6 ± 0.3 kcal/mol
→ C=CCC[C@@H]1O[C@H]1C: ΔE = 6.4 ± 0.3 kcal/mol, barrier 67.7 ± 0.3 kcal/mol
→ C=CC1CCCCO1: ΔE = -13.7 ± 0.3 kcal/mol, barrier 68.1 ± 0.3 kcal/mol
→ C=C=CCCC=C.O: ΔE = 23.1 ± 0.3 kcal/mol, barrier 79.5 ± 0.3 kcal/mol
→ O[C@@H]1CC[C@H]2C[C@@H]1C2: ΔE = -14.8 ± 0.3 kcal/mol, barrier 81.5 ± 0.5 kcal/mol
→ C=C.C=CCCC=O: ΔE = 14.8 ± 0.3 kcal/mol, barrier 88.3 ± 0.3 kcal/mol
→ C=CC=O.C=CCC: ΔE = 10.8 ± 0.3 kcal/mol, barrier 88.9 ± 0.3 kcal/mol

CC(Br)CCOC(F)(F)F
→ Br.C=CCCOC(F)(F)F: ΔE = 23.3 ± 0.7 kcal/mol, barrier 54.1 ± 0.7 kcal/mol
→ Br.C/C=C\COC(F)(F)F: ΔE = 23.4 ± 0.7 kcal/mol, barrier 57.8 ± 0.7 kcal/mol
→ C=CC(C)Br.OC(F)(F)F: ΔE = 15.6 ± 0.7 kcal/mol, barrier 67.6 ± 0.7 kcal/mol
→ CC(Br)CCF.O=C(F)F: ΔE = 12.4 ± 0.7 kcal/mol, barrier 70.6 ± 0.7 kcal/mol
→ FC(F)(F)OCCCCBr: ΔE = 2.2 ± 0.7 kcal/mol, barrier 72.3 ± 0.8 kcal/mol

CNCC1(S)CO1
→ CNCC(=S)CO: ΔE = -13.2 ± 0.5 kcal/mol, barrier 37.1 ± 0.5 kcal/mol
→ CN/C=C(\S)CO: ΔE = -16.3 ± 0.5 kcal/mol, barrier 54.3 ± 0.5 kcal/mol
→ CN/C=C(/S)CO: ΔE = -13.7 ± 0.5 kcal/mol, barrier 60.7 ± 0.5 kcal/mol
→ CNCC(=S)OC: ΔE = -18.2 ± 0.5 kcal/mol, barrier 64.4 ± 0.5 kcal/mol
→ CNC.S=C1CO1: ΔE = 23.6 ± 0.5 kcal/mol, barrier 90.7 ± 0.5 kcal/mol